Computed reactant, transition state and product (gas phase, no zero-point energy; from a machine-learned potential, ±3 kJ/mol)

C=CC[C@@H]1C=C[C@@H](SC)C=C1 → C=CC[C@H]1C=CC=C[C@@H]1SC ([3,3] sigmatropic shift)

25
reactant, positions in Å
C -1.1 -0.3 0.6
C -0.2 -1.2 0.2
C 1.3 -0.9 0.3
C 1.6 0.5 0.7
C 0.7 1.4 1.0
C -0.8 1.1 1.0
S 2.2 -2.1 1.4
C 2.1 -3.6 0.4
C -1.5 2.1 0.1
C -1.1 2.1 -1.3
C -2.0 1.9 -2.3
H -2.2 -0.6 0.6
H -0.5 -2.2 -0.1
H 1.7 -1.1 -0.7
H 2.7 0.7 0.7
H 1.0 2.4 1.3
H -1.2 1.3 2.0
H 2.6 -4.3 1.0
H 2.5 -3.4 -0.5
H 1.1 -3.9 0.3
H -1.3 3.1 0.5
H -2.6 2.0 0.2
H -0.1 2.2 -1.5
H -1.7 1.8 -3.3
H -3.1 1.8 -2.1

25
transition state, 176 kJ/mol above the reactant
C -1.3 -0.1 1.1
C -0.7 -1.1 0.4
C 0.7 -0.9 -0.1
C 1.2 0.4 0.1
C 0.7 1.2 1.1
C -0.6 1.1 1.5
S 1.8 -2.1 0.8
C 1.2 -3.7 0.1
C -1.6 2.4 -0.3
C -0.5 2.5 -1.1
C 0.1 1.5 -1.7
H -2.3 -0.3 1.5
H -1.3 -2.0 0.1
H 0.8 -1.2 -1.1
H 2.2 0.6 -0.2
H 1.2 2.2 1.4
H -1.1 1.7 2.3
H 1.9 -4.4 0.5
H 1.3 -3.6 -1.0
H 0.2 -3.9 0.4
H -2.1 3.2 0.3
H -2.3 1.5 -0.4
H 0.0 3.5 -1.0
H 1.0 1.6 -2.3
H -0.5 0.6 -1.9

25
product, -3 kJ/mol relative to the reactant
C -1.5 -0.9 1.3
C -0.8 -1.5 0.3
C 0.5 -1.0 -0.2
C 0.6 0.6 -0.1
C 0.0 1.0 1.2
C -1.0 0.3 1.8
S 1.9 -1.7 0.7
C 1.7 -3.4 0.4
C -1.1 3.5 -1.1
C -0.1 2.7 -1.3
C -0.2 1.2 -1.2
H -2.4 -1.3 1.7
H -1.1 -2.5 -0.1
H 0.7 -1.3 -1.2
H 1.6 0.9 -0.1
H 0.3 2.0 1.6
H -1.4 0.7 2.8
H 2.6 -3.9 0.7
H 1.7 -3.6 -0.7
H 0.8 -3.8 0.8
H -0.9 4.6 -1.1
H -2.1 3.2 -1.0
H 0.9 3.1 -1.4
H 0.2 0.8 -2.2
H -1.2 0.9 -1.2

Bond lengths, start to saddle to product (Å; atoms in order): C6–C9 1.55, 2.43, 4.35; C4–C11 4.88, 2.47, 1.54